Loss of formic acid, calculated (gas phase, no zero-point energy; products apart; closed-shell steps only; from a machine-learned potential)

barrier, reaction energy in kcal/mol
CC(C)(C)C(C)(C)C(=O)O>>C=C(C)C(C)(C)C.O=CO  93.4 ± 2.0  +26.7 ± 0.4
NC(CSC#CCl)OC=O>>N/C=C/SC#CCl.O=CO  36.8 ± 0.7  +19.8 ± 0.7
COC(CN)OC=O>>CO/C=C\N.O=CO  43.4 ± 0.6  +16.6 ± 0.6
BC(C)(NC[SiH3])OC=O>>B/C(C)=N\C[SiH3].O=CO  15.1 ± 0.6  +10.3 ± 0.6
CC[C@@H](C)[C@H]1CO[C@@H](O)O1>>CCC(C)C(C)=O.O=CO  77.9 ± 0.4  -6.5 ± 0.4
NC(CSC#CCl)OC=O>>N=CCSC#CCl.O=CO  24.5 ± 0.7  +16.6 ± 0.7